Reactions found by calculation (gas phase, no zero-point energy; products apart; from a machine-learned potential)

FC(C1=[CH:2]SCC1)=[CH2:1]>>FC1=C2CCS[CH:2]2[CH2:1]1
formed C1–C2
Ea = 187 ± 2 kJ/mol, ΔE = +83 ± 2 kJ/mol

C=C(F)[C:1]1=C[S:2][CH2:3]C1>>C=C(F)[C:1]1(C=[S:2])C[CH2:3]1
broken S2–C3; formed C1–C3
Ea = 279 ± 9 kJ/mol, ΔE = +112 ± 2 kJ/mol

C=C(F)C1=C[S:1][CH2:2][CH2:3]1>>C=C(F)/C(C=[S:1])=[CH:3]/[CH3:2]
broken S1–C2, C3–H4; formed C2–H4
Ea = 310 ± 2 kJ/mol, ΔE = +84 ± 2 kJ/mol

C1=C([C:2](=[CH2:1])[F:3])CCS1>>C1=C([C:2]#[CH:1])CCS1.[FH:3]
broken C1–H4, C2–F3; formed F3–H4
Ea = 319 ± 2 kJ/mol, ΔE = +118 ± 2 kJ/mol

C=C(F)[C:1]1=C[S:2][CH2:3][CH2:4]1>>C=C(F)[CH:1](C=[S:2])[CH:4]=[CH2:3]
broken S2–C3, C4–H5; formed C1–H5
Ea = 335 ± 3 kJ/mol, ΔE = +113 ± 2 kJ/mol